Easiest reactions found, calculated (gas phase, electronic energies; reactants and products apart; closed-shell steps only; from a machine-learned potential)

C=C(C(N)O)C(C)(C)C
- C=C(C=O)C(C)(C)C.N: barrier 169 ± 3 kJ/mol, ΔE = 21 ± 3 kJ/mol  (loss of ammonia)
- C=C(C=N)C(C)(C)C.O: barrier 215 ± 3 kJ/mol, ΔE = 36 ± 3 kJ/mol  (loss of water)
- CC(C)(C)[C@@]1(C)O[C@@H]1N: barrier 278 ± 3 kJ/mol, ΔE = 21 ± 3 kJ/mol
- C=CC(C)(C)C.N=CO: barrier 404 ± 3 kJ/mol, ΔE = 39 ± 3 kJ/mol

---

C/[S+]=C/C=C(\C)OCN
- CS/C=C(/C[NH3+])C(C)=O: barrier 369 ± 3 kJ/mol, ΔE = -66 ± 3 kJ/mol

---

O[C@@]1(Cl)CN=C2O[C@@H]21
- O=C1[C@H]2N1C[C@@]2(O)Cl: barrier 13 ± 2 kJ/mol, ΔE = -119 ± 2 kJ/mol  ([1,3] shift of a group)
- Cl.O=C1CN=C2OC12: barrier 167 ± 2 kJ/mol, ΔE = 45 ± 2 kJ/mol  (loss of hydrogen chloride)

---

C[C@@H](S)[C@H]1OB[C@H]1F
- C[C@H]1SBO[C@H]1CF: barrier 146 ± 2 kJ/mol, ΔE = -178 ± 2 kJ/mol
- B=O.CC(S)/C=C\F: barrier 147 ± 2 kJ/mol, ΔE = -10 ± 2 kJ/mol  (retro-[2+2] cycloaddition)
- FC[C@@H]1OBC[C@H]1S: barrier 255 ± 2 kJ/mol, ΔE = -95 ± 2 kJ/mol
- CC1[SH+][BH2-]C(F)C1=O: barrier 259 ± 2 kJ/mol, ΔE = 53 ± 2 kJ/mol
- C=C[C@H]1OB[C@H]1F.S: barrier 318 ± 2 kJ/mol, ΔE = 102 ± 2 kJ/mol  (loss of hydrogen sulfide)
- C/C=C1\OBC1F.S: barrier 319 ± 9 kJ/mol, ΔE = 95 ± 2 kJ/mol  (loss of hydrogen sulfide)

---

CCCC1=CN1.O=NC1CCS1
- CCCC1=N[C@@H]1N(O)[C@H]1CCS1: barrier 8 ± 4 kJ/mol, ΔE = -255 ± 4 kJ/mol  (addition)

---

CC1=CC(CN)=NCC1C
- C[C@@H]1C=C(CN)N=C[C@@H]1C: barrier 196 ± 3 kJ/mol, ΔE = 22 ± 3 kJ/mol  ([1,5] hydrogen shift)
- CC1=C(C)CNC(CN)=C1: barrier 216 ± 3 kJ/mol, ΔE = 9 ± 3 kJ/mol  ([1,5] hydrogen shift)
- CC1=C[C@@]2(CN2)NC[C@@H]1C: barrier 238 ± 3 kJ/mol, ΔE = 78 ± 3 kJ/mol
- CC1=C/C(=C\N)NCC1C: barrier 275 ± 3 kJ/mol, ΔE = 17 ± 3 kJ/mol  ([1,3] hydrogen shift)
- C=C1C=C(CN)NCC1C: barrier 307 ± 3 kJ/mol, ΔE = 11 ± 3 kJ/mol  ([1,5] hydrogen shift)

---

CC1=CN=C=NC1N
- CC(/C=N\C#N)=C/N: barrier 11 ± 2 kJ/mol, ΔE = -123 ± 3 kJ/mol  (ring opening)
- CC1C=N[C]N=C1N: barrier 235 ± 3 kJ/mol, ΔE = 46 ± 2 kJ/mol  ([1,6] hydrogen shift)

---

C[C@@]1(CO)OC[C@@H]1Br
- C/C(=C/Br)CO.C=O: barrier 250 ± 2 kJ/mol, ΔE = 68 ± 2 kJ/mol  (retro-[2+2] cycloaddition)

---

C=C[C@@]1(CC)CO[C@@]1(N)O
- C=CC(CC)(CO)C(N)=O: barrier 113 ± 3 kJ/mol, ΔE = -107 ± 3 kJ/mol
- C/C=C(/CC)COC(N)=O: barrier 123 ± 3 kJ/mol, ΔE = -139 ± 3 kJ/mol
- C=CC1(CC)COC1=O.N: barrier 172 ± 3 kJ/mol, ΔE = -18 ± 3 kJ/mol  (loss of ammonia)
- C=CC(CC)(CO)C(=N)O: barrier 211 ± 3 kJ/mol, ΔE = -50 ± 3 kJ/mol

---

OC#CC(S)CO
- C=O.OC=C=CS: barrier 193 ± 2 kJ/mol, ΔE = 51 ± 2 kJ/mol  (loss of formaldehyde)
- OCC([S-])C=C=[OH+]: barrier 209 ± 2 kJ/mol, ΔE = 161 ± 9 kJ/mol  ([1,3] hydrogen shift)
- O=C=C=CCO.S: barrier 211 ± 2 kJ/mol, ΔE = 14 ± 2 kJ/mol  (loss of hydrogen sulfide)
- O=C=CC(S)CO: barrier 259 ± 2 kJ/mol, ΔE = -127 ± 2 kJ/mol
- OC1OCC2[SH+][C-]12: barrier 311 ± 2 kJ/mol, ΔE = 85 ± 2 kJ/mol
- C=O.OC#CCS: barrier 402 ± 2 kJ/mol, ΔE = 92 ± 2 kJ/mol  (loss of formaldehyde)

---

C=C(C=O)NP.CC1(N)C=NC1
- C[C@@]1(N)C=N[C@@H]1[C@](C)(C=O)NP: barrier 174 ± 4 kJ/mol, ΔE = -73 ± 4 kJ/mol  (addition)

---

C=C=C1N=CCO1
- C=CN1C(=C)C1=O: barrier 214 ± 9 kJ/mol, ΔE = 47 ± 2 kJ/mol  ([3,3] sigmatropic shift)
- C=C=C=NCC=O: barrier 264 ± 2 kJ/mol, ΔE = 60 ± 2 kJ/mol
- C=Cc1ncco1: barrier 269 ± 2 kJ/mol, ΔE = -162 ± 2 kJ/mol  ([1,5] hydrogen shift)
- C=C=C=N/C=C\O: barrier 328 ± 2 kJ/mol, ΔE = 53 ± 2 kJ/mol